Easiest reactions found, calculated (electronic energies, gas phase; relative to separate molecules; machine-learned potential, ±0.9 kcal/mol)

From CC(=O)/C=C/Oc1ccccc1.Cl
- C/C(O)=C/C(Cl)Oc1ccccc1: Ea = 1.0 kcal/mol, ΔE -6.9 kcal/mol
- CC(=O)CC(Cl)Oc1ccccc1: Ea = 24.3 kcal/mol, ΔE -16.8 kcal/mol
- CC(=O)/C=C/OC1(Cl)C=CC=CC1: Ea = 42.3 kcal/mol, ΔE +15.0 kcal/mol
- CC(=O)/C=C/O[C@@H]1C=CC=C[C@H]1Cl: Ea = 58.7 kcal/mol, ΔE +17.1 kcal/mol
From C=CC(=O)Cc1ccc(N)cc1.Cl
- C=CC(=O)CC1=CCC(N)(Cl)C=C1: Ea = 30.4 kcal/mol, ΔE +14.9 kcal/mol
- C=CC(=O)C[C@@H]1C=CC(N)=C[C@H]1Cl: Ea = 33.8 kcal/mol, ΔE +14.4 kcal/mol
- CC(Cl)C(=O)Cc1ccc(N)cc1: Ea = 40.1 kcal/mol, ΔE -19.2 kcal/mol
- Nc1ccc(CC(=O)CCCl)cc1: Ea = 42.9 kcal/mol, ΔE -17.3 kcal/mol